Calculated reactions, lowest barriers found (gas phase, no zero-point energy; reactants and products apart; closed-shell steps only; from a machine-learned potential)

product, barrier, reaction energy (kcal/mol)

C=C1/C(=N\C#CF)N=CC1S
FC1=C=NC2=C(C1)C(S)C=N2	29 ± 1	-4 ± 1

CC[C@@H]([C@@H](N)F)N(C)N
CC/C(=C/N)N(C)N.F	47 ± 1	16 ± 1
C=N[C@@H](CC)[C@@H](N)F.N	72 ± 2	-12 ± 1
CCCN(C)N.N=CF	105 ± 1	20 ± 1

COCC(C)(Br)C[SiH3]
Br.C=C(C[SiH3])COC	45 ± 1	23 ± 1
Br.COC/C(C)=C/[SiH3]	47 ± 1	22 ± 1
C.CC1(Br)CO[SiH2]C1	71 ± 1	-36 ± 1
CO[SiH2]CC(C)(C)Br	79 ± 1	-40 ± 1
C.CC(Br)(C=O)C[SiH3]	91 ± 2	0 ± 1

C[C@@H]1S[C@@H]2NN12.FC1(F)NO1
CC1N2NC2[S+]1NC([O-])(F)F	25 ± 2	-32 ± 1

C=C1C/C1=C(\C)C=O
C=c1occ(C)c1=C	36 ± 1	-33 ± 1
C=C(C=O)C1=C(C)C1	68 ± 1	2 ± 1

CC(C)C(C)C(=O)C#CN
CC(C)C(C)C(O)=C=C=N	46 ± 1	7 ± 1
C[C@@H]1C[C@H](N)C(=C=O)[C@H]1C	76 ± 1	-24 ± 1

N=C(C(=O)O)C1CCO1
[NH2+]=C(C(=O)[O-])C1CCO1	18 ± 1	14 ± 1
C=CC(=N)C(=O)O.C=O	65 ± 2	15 ± 1
C=C.N=C(C=O)C(=O)O	67 ± 1	16 ± 1
C1=COC1.N=C=C(O)O	91 ± 1	83 ± 1
C=CC(O)C(=N)C(=O)O	96 ± 1	-6 ± 1

CC1=C[C@@H](C)C[C@H]1Cl
CC1=CC(C)C=C1.Cl	45 ± 1	17 ± 1
CC(C)=C/C(C)=C/Cl	88 ± 1	17 ± 1

CC[S+]1[BH2-]CC1(F)CC
BSCC.C=C(F)CC	24 ± 1	6 ± 1
CCC1=C[BH2-][S+]1CC.F	63 ± 1	15 ± 1
C/C=C1/C[BH2-][S+]1CC.F	66 ± 1	18 ± 1
C/C=C1\C[BH2-][S+]1CC.F	67 ± 1	16 ± 1

C=C=C(C)C(C)N=C=O
CC#CCC(=O)/N=C\C	40 ± 1	11 ± 1
C=C(OC#N)/C(C)=C\C	41 ± 1	13 ± 1
C=C1C(=O)N=C(C)C1C	41 ± 2	-24 ± 1
C=C=C(C)C=C.N=C=O	63 ± 1	16 ± 1
C#C[C@@]1(C)[C@@H](C)N1C=O	74 ± 1	29 ± 1
CC1=C(C)C1(C)N=C=O	75 ± 2	9 ± 1

NC1=C(Br)CN1.NC1=CCC=N1
NC1=N[C@@H]2C[C@H]1[C@@]1(Br)CN[C@@]21N	21 ± 1	-44 ± 1
NC1=NC[C@@]1(Br)[C@]1(N)CCC=N1	22 ± 1	-38 ± 1
N=C1N=CC[C@@H]1[C@]1(N)NC[C@H]1Br	27 ± 1	-32 ± 1
NC1=N[C@@H]([C@@H]2NC(N)=C2Br)CC1	47 ± 1	-33 ± 1

C[C@@]1(NO)C[C@H](Br)C1=O
CC(=N)CC(Br)C(=O)O	44 ± 1	-62 ± 1
CC1=C(O)C(Br)C1.N=O	52 ± 1	40 ± 1
C=C1CC(Br)C1=O.NO	68 ± 2	24 ± 1
C[C@@]1(NO)C[C@@H]1C(=O)Br	69 ± 2	-6 ± 1
CC1(NO)CC(Br)=C1O	80 ± 1	11 ± 1